Calculated reactions, lowest barriers found (electronic energies, gas phase; reactants and products apart; closed-shell steps only)

C#CC1C=COC1

| product | barrier (kcal/mol) | reaction energy (kcal/mol) |
|---|---|---|
| C#C[C@H]1C[C@H]1C=O | 58.4 ± 0.3 | 3.2 ± 0.3 |
| C#CC1C[C]OC1 | 66.2 ± 0.3 | 38.6 ± 0.3 |
| C#C/C(C)=C/C=O | 67.1 ± 0.3 | -6.2 ± 0.3 |
| C#CC/C=C\C=O | 71.3 ± 0.3 | -0.5 ± 0.3 |
| [CH-]=C=C1C=C[OH+]C1 | 78.0 ± 0.3 | 68.1 ± 0.3 |

---

CSNC1C=C1.N#C/C=C/OO

| product | barrier (kcal/mol) | reaction energy (kcal/mol) |
|---|---|---|
| CSNC1(C(C=C=N)OO)C=C1 | 84.2 ± 2.3 | 1.1 ± 0.8 |

---

C=CCO/C=C/N(C)C

| product | barrier (kcal/mol) | reaction energy (kcal/mol) |
|---|---|---|
| C=CCC(C=O)N(C)C | 26.4 ± 0.6 | -16.8 ± 0.6 |
| C=CC.CN(C)C=C=O | 55.1 ± 0.7 | 10.4 ± 0.6 |
| C=C=C.CN(C)CC=O | 58.7 ± 0.6 | 18.1 ± 0.6 |
| C=CCO/[C-]=C/[NH+](C)C | 61.3 ± 0.6 | 55.7 ± 0.6 |
| CN(C)/C=C/OC1CC1 | 75.3 ± 0.6 | 5.4 ± 0.6 |
| CN(C)C1C=CCOC1 | 85.5 ± 2.1 | -17.8 ± 0.6 |
| CN(C)CC1C=CCO1 | 99.6 ± 0.7 | -17.0 ± 0.6 |

---

C/[O+]=C(\[BH2-]Cl)[C@H]1O[C@@H]1Cl

| product | barrier (kcal/mol) | reaction energy (kcal/mol) |
|---|---|---|
| B/C(OC)=C1/OC1Cl.Cl | 46.7 ± 0.6 | 33.2 ± 0.6 |
| C.O=C(BCl)[C@H]1O[C@@H]1Cl | 48.0 ± 0.6 | -15.9 ± 0.6 |
| C/[O+]=C(\[BH2-]Cl)C(Cl)C=O | 49.0 ± 0.6 | -16.4 ± 0.6 |
| CO[C@]1(BCl)O[C@H]1CCl | 54.7 ± 0.6 | -25.5 ± 0.6 |

---

C[C@]12C[C@@H](Br)[C@@]1(Br)O2

| product | barrier (kcal/mol) | reaction energy (kcal/mol) |
|---|---|---|
| C[C@@]1(Br)C[C@@H](Br)C1=O | 35.4 ± 0.6 | -25.7 ± 0.6 |
| C=C1C[C@@H](Br)[C@]1(O)Br | 54.7 ± 0.6 | -12.6 ± 0.6 |
| C=C(C)O/C(Br)=C/Br | 55.9 ± 0.6 | -4.9 ± 0.6 |
| CC1=C[C@@H](Br)[C@]1(O)Br | 61.1 ± 0.6 | -15.9 ± 0.6 |
| C[C@@]12O[C@]1(Br)[C@@H]2CBr | 78.3 ± 0.6 | 29.8 ± 0.6 |

---

N[C@H]1[C@@H]2CC[C@]12O

| product | barrier (kcal/mol) | reaction energy (kcal/mol) |
|---|---|---|
| N.O=C1C=CCC1 | 30.0 ± 0.5 | -32.2 ± 0.5 |
| C=CC(N)C(=C)O | 43.9 ± 0.5 | -16.2 ± 0.5 |
| N=CC1(O)CCC1 | 61.5 ± 0.5 | -17.2 ± 0.5 |
| CC[C@@H]1C(=O)[C@H]1N | 84.7 ± 0.5 | -0.3 ± 0.5 |

---

CC[C@H]1[C@@H](O)O[C@@]1(C)F

| product | barrier (kcal/mol) | reaction energy (kcal/mol) |
|---|---|---|
| CC[C@@H](C=O)[C@@](C)(O)F | 44.3 ± 0.6 | -9.4 ± 0.6 |

---

CO[C@]1(N=O)CC[C@@H](S)C1

| product | barrier (kcal/mol) | reaction energy (kcal/mol) |
|---|---|---|
| C=O.O/N=C1/CCC(S)C1 | 42.9 ± 0.7 | -5.6 ± 0.7 |
| CCC(CC=S)(N=O)OC | 75.0 ± 0.7 | 16.3 ± 0.7 |

---

CCC(=O)OC(F)(S)C(C)=O

| product | barrier (kcal/mol) | reaction energy (kcal/mol) |
|---|---|---|
| CC(=O)C(F)=S.CCC(=O)O | 22.6 ± 0.8 | 10.9 ± 0.8 |
| CCC(=O)OC(=S)C(C)=O.F | 49.0 ± 0.8 | 7.9 ± 0.8 |
| C/C=C1/O[C@](C)(O)[C@@](F)(S)O1 | 54.5 ± 0.8 | 14.3 ± 0.8 |
| C=C1O[C@](O)(CC)O[C@@]1(F)S | 56.3 ± 0.8 | 11.0 ± 0.8 |
| C=C(O)C(F)(S)OC(=O)CC | 75.2 ± 0.8 | 10.9 ± 0.8 |

---

C=C1S[C@H]2CN1C[C@H]2O

| product | barrier (kcal/mol) | reaction energy (kcal/mol) |
|---|---|---|
| C[C@]12O[C@@H]3CN1C[C@@H]3S2 | 66.5 ± 0.9 | 13.6 ± 0.6 |
| C#CN1C[C@H](S)[C@H](O)C1 | 72.5 ± 0.6 | 32.0 ± 0.6 |
| C=C1SC(C=O)CN1C | 87.1 ± 0.6 | 0.2 ± 0.6 |
| C=C1SCCN1CC=O | 89.1 ± 0.6 | 1.4 ± 0.6 |

---

CC(=O)CC1C=COC1

| product | barrier (kcal/mol) | reaction energy (kcal/mol) |
|---|---|---|
| C=C(C)OC1C=CCO1 | 50.9 ± 0.4 | 15.5 ± 0.4 |
| C=C(C)O.c1ccoc1 | 52.4 ± 0.4 | 16.0 ± 0.4 |
| CC(=O)C[C@H]1C[C@H]1C=O | 56.4 ± 0.4 | 3.8 ± 0.4 |
| C=C1C[C@H]2COC[C@H]2O1 | 63.5 ± 0.5 | 4.4 ± 0.4 |
| CC(=O)C/C(C)=C/C=O | 67.0 ± 0.4 | -3.0 ± 0.4 |
| C=C(O)CC1C=COC1 | 69.5 ± 0.4 | 12.0 ± 0.4 |
| CC1=C[C@H]2COC[C@H]2O1 | 82.1 ± 0.4 | 0.5 ± 0.4 |

---

N#CSC[C@H]1C[C@H](Br)O[C@H]1S

| product | barrier (kcal/mol) | reaction energy (kcal/mol) |
|---|---|---|
| N#CSC[C@H](C=S)C[C@@H](O)Br | 39.0 ± 0.8 | 9.8 ± 0.8 |
| N#CSCCCC(Br)OC=S | 79.1 ± 0.8 | 7.9 ± 0.8 |